Calculated relative energies of isomers, kJ/mol (gas phase, electronic energies; best shapes found; from a machine-learned potential)

| isomer | energy |
|---|---|
| NC1(F)CCCC=CO1 | 0 |
| C=C[C@@]1(F)N[C@@H](C)CO1 | 27 ± 3 |
| C=C[C@@]1(F)N[C@H](C)CO1 | 29 ± 3 |
| C=CCOC(N)(F)C=C | 91 ± 3 |

---

| isomer | energy |
|---|---|
| C=C=C(CC)C(=O)COC | 0 |
| COCC(=O)C1=C(C)C1C | 70 ± 2 |
| COCC(O)=C1C(C)=C1C | 136 ± 2 |

---

| isomer | energy |
|---|---|
| O=C1C=CCC(OC(F)(F)F)C1 | 0 |
| OC1=CC=CC(OC(F)(F)F)C1 | 44 ± 4 |
| OC1=CC(OC(F)(F)F)CC=C1 | 45 ± 4 |
| C=CCC(C=C=O)OC(F)(F)F | 125 ± 4 |
| O=C1C[C@@]2(OC(F)(F)F)CC[C@@H]12 | 131 ± 4 |
| OC1=C=CCC(OC(F)(F)F)C1 | 215 ± 4 |

---

| isomer | energy |
|---|---|
| C[C@@]12CC[C@@](F)(O1)C(=O)C2 | 0 |
| CC1(O)CC=C(F)C(=O)C1 | 18 ± 3 |
| CC(=O)C/C=C(/F)C(C)=O | 49 ± 3 |
| C/C=C(/F)C(=O)CC(C)=O | 59 ± 3 |
| C=CC(F)C(=O)CC(C)=O | 73 ± 3 |
| C[C@@]12CC(=O)[C@@H](F)[C@@H](C1)O2 | 77 ± 3 |
| C=C(O)/C(F)=C\CC(C)=O | 88 ± 3 |
| C=C(O)C/C=C(/F)C(=C)O | 149 ± 3 |

---

| isomer | energy |
|---|---|
| CN(CS)CCN=C=O | 0 |
| CN(CS)C(=O)N1CC1 | 50 ± 3 |
| C[NH+](C[S-])C(=O)N1CC1 | 188 ± 3 |
| CN(C[S-])C(O)=[N+]1CC1 | 203 ± 3 |
| CN1[C@@H](S)[C@@]1(O)N1CC1 | 208 ± 3 |

---

| isomer | energy |
|---|---|
| O=C1C=CCC(CCl)C1 | 0 |
| OC1=CC=CC(CCl)C1 | 41 ± 3 |
| O=C1[C@@H]2[C@H](CCl)CC[C@H]12 | 124 ± 3 |
| O=C1C[C@@]2(CCl)CC[C@@H]12 | 127 ± 3 |
| C=CCC(C=C=O)CCl | 128 ± 3 |

---

| isomer | energy |
|---|---|
| O=COCC1CSC(=O)O1 | 0 |
| C=C(O)CSC(=O)C(=O)O | 47 ± 3 |
| O=C1SC[C@@H]2CO[C@@]1(O)O2 | 51 ± 3 |
| O=C1OC[C@@H]2CS[C@@]1(O)O2 | 51 ± 3 |
| O=C1OC(CO)CSC1=O | 66 ± 3 |
| O=C1OCC(O)CSC1=O | 70 ± 3 |
| CSC(=O)C(=O)OCC=O | 77 ± 3 |
| O=C=C(O)SCC(O)C=O | 226 ± 3 |
| O=C=C(O)OCC(O)C=S | 309 ± 3 |

---

| isomer | energy |
|---|---|
| NC1(CO)COC1=S | 0 |
| NC1(COC=S)CO1 | 45 ± 2 |
| OCC1(CO)NC1=S | 72 ± 2 |
| N[C@]12CO[C@@]1(S)OC2 | 78 ± 2 |

---

| isomer | energy |
|---|---|
| CC1=C(Cl)C=CC1C | 0 |
| C#CC(Cl)/C(C)=C/C | 159 ± 2 |
| C=C[C@@]1(C)C(=C)[C@H]1Cl | 179 ± 2 |

---

| isomer | energy |
|---|---|
| CC/C(N)=C(/O)C=O | 0 |
| C/C=C(/N)C(=O)CO | 42 ± 2 |
| C=C/C(N)=C(/O)CO | 78 ± 2 |
| C/C=C(N)\C(O)=C/O | 84 ± 2 |
| C[C@@H]1C(N)=C(O)[C@H]1O | 104 ± 2 |
| CCC(=[NH2+])/C([O-])=C\O | 130 ± 2 |